Calculated reactions and barriers (gas phase, electronic energies; products apart; closed-shell steps only; from a machine-learned potential)

O=CC([C@H:3]1CC[C@H:2]1[CH3:1])=[NH:4]>>O=C/C(=[CH:3]/CC[CH:2]=[CH2:1])[NH2:4]
broken C1–H5, C2–C3; formed N4–H5
ΔE = -0.21 ± 0.03 eV, barrier 1.96 ± 0.03 eV

C[C@@H]1CC[C@@H]1[C:1](=[NH:2])[CH:3]=O>>C[C@@H]1CC[C@@H]1[C:1][NH2:2].[O+]#[C-:3]
broken C1–C3, C3–H4; formed N2–H4
ΔE = +1.67 ± 0.03 eV, barrier 2.66 ± 0.03 eV

C[C@@H]1CC[C@@H]1[C:1](=[NH:2])[CH:3]=O>>C[C@@H]1CC[C@@H]1/[CH:1]=[N:2]/[CH:3]=O
broken C1–C3, N2–H4; formed C1–H4, N2–C3
ΔE = +0.02 ± 0.03 eV, barrier 4.22 ± 0.09 eV

* * *

N=CC(=[CH2:1])[N:2]1C[CH2:3]1>>N=CC1=[N:2]C[CH2:3][CH2:1]1
broken N2–C3; formed C1–C3
ΔE = -1.57 ± 0.02 eV, barrier 1.96 ± 0.09 eV

N=CC(=[CH2:1])[N:2]1[CH2:3][CH2:4]1>>N=C/C([CH3:1])=[N:2]/[CH:4]=[CH2:3]
broken N2–C3, C4–H5; formed C1–H5
ΔE = -0.86 ± 0.02 eV, barrier 2.23 ± 0.09 eV

C(C(N1CC1)=[CH2:1])=[NH:2]>>C1=C(N2CC2)[CH2:1][NH:2]1
formed C1–N2
ΔE = +1.01 ± 0.02 eV, barrier 2.58 ± 0.02 eV

C=C(C=[NH:1])[N:2]1C[CH2:3]1>>C=C1C=[NH+:1][CH2:3]C[N-:2]1
broken N2–C3; formed N1–C3
ΔE = +0.43 ± 0.09 eV, barrier 3.25 ± 0.09 eV

* * *

C[C@H](C[C@@H:2]([CH3:1])[NH2:3])SCF>>CC(C[CH:2]=[NH:3])SCF.[CH4:1]
broken C1–C2, N3–H4; formed C1–H4
ΔE = +0.77 ± 0.03 eV, barrier 3.89 ± 0.09 eV

C[C@@H](SCF)[CH2:3][C@@H:1](C)[NH2:2]>>CC(SCF)[CH3:3].C[CH:1]=[NH:2]
broken C1–C3, N2–H4; formed C3–H4
ΔE = +0.80 ± 0.03 eV, barrier 4.59 ± 0.03 eV

* * *

CCN([CH2:1][O:2]C)[NH:3]CO>>CC[N+](=[CH2:1])[N-:3]CO.C[OH:2]
broken C1–O2, N3–H4; formed O2–H4
ΔE = +1.11 ± 0.03 eV, barrier 2.24 ± 0.03 eV

CCN(COC)[NH:1][CH2:2][OH:3]>>CCN(COC)[N:1]=[CH2:2].[OH2:3]
broken N1–H4, C2–O3; formed O3–H4
ΔE = +0.34 ± 0.03 eV, barrier 2.49 ± 0.03 eV

CC[N:1](COC)N[CH2:2]O>>CC[NH+:1](COC)N[CH-:2]O
broken C2–H3; formed N1–H3
ΔE = +3.06 ± 0.03 eV, barrier 3.08 ± 0.03 eV

COC[N:2]([CH2:1]C)[NH:3]CO>>COC/[N:2]=[CH:1]/C.OC[NH2:3]
broken C1–H4, N2–N3; formed N3–H4
ΔE = -0.30 ± 0.03 eV, barrier 3.27 ± 0.03 eV

CCN(COC)[NH:1][CH2:2][OH:3]>>CCN(COC)[NH2:1].[CH2:2]=[O:3]
broken N1–C2, O3–H4; formed N1–H4
ΔE = +0.89 ± 0.03 eV, barrier 3.44 ± 0.03 eV

* * *

C[C@@H]1C[C@@]1(C)[C@@H:2]([S:1]C)[SH:3]>>C[C@@H]1C[C@@]1(C)[CH:2]=[S:3].C[SH:1]
broken S1–C2, S3–H4; formed S1–H4
ΔE = +0.83 ± 0.03 eV, barrier 1.73 ± 0.03 eV

* * *

C[C:1]1([Cl:2])SC(=O)N[CH2:3]1>>C[c:1]1sc(=O)[nH][cH:3]1.[ClH:2]
broken C1–Cl2, C3–H4; formed Cl2–H4
ΔE = +0.32 ± 0.02 eV, barrier 1.76 ± 0.03 eV

CC1(Cl)C[NH:1]C(=[O:2])S1>>CC1(Cl)C[N:1]=C([OH:2])S1
broken N1–H3; formed O2–H3
ΔE = +0.54 ± 0.02 eV, barrier 2.27 ± 0.02 eV

C[C:1]1([Cl:2])SC(=O)N[CH2:3]1>>C[C@@H:1]1SC(=O)N[C@@H:3]1[Cl:2]
broken C1–Cl2, C3–H4; formed C1–H4, Cl2–C3
ΔE = -0.12 ± 0.02 eV, barrier 2.68 ± 0.02 eV

CC1(Cl)C[NH:1][C:2](=O)[S:3]1>>CC(Cl)(C[N:1]=[C:2]=O)[SH:3]
broken N1–H4, C2–S3; formed S3–H4
ΔE = +0.62 ± 0.02 eV, barrier 2.74 ± 0.02 eV

O=C1NC[C:2](Cl)([CH3:1])[S:3]1>>O=C1NC[CH:2](Cl)[CH2:1][S:3]1
broken C1–H4, C2–S3; formed C1–S3, C2–H4
ΔE = +0.12 ± 0.02 eV, barrier 4.16 ± 0.03 eV

* * *

CC(C)SN(C)C(C(Cl)=[CH2:1])=[CH2:2]>>CC(C)SN(C)C1=C(Cl)[CH2:1][CH2:2]1
formed C1–C2
ΔE = +0.14 ± 0.03 eV, barrier 1.73 ± 0.03 eV

C=C(N(C)SC(C)C)[C:2](=[CH2:1])[Cl:3]>>C=C(N(C)SC(C)C)[C:2]#[CH:1].[ClH:3]
broken C1–H4, C2–Cl3; formed Cl3–H4
ΔE = +1.34 ± 0.03 eV, barrier 2.99 ± 0.03 eV

C=C(N(C)S[CH:3](C)C)[C:2](Cl)=[CH2:1]>>C=C1N(C)S[C:3](C)(C)[CH2:1][CH:2]1Cl
broken C3–H4; formed C1–C3, C2–H4
ΔE = -0.77 ± 0.03 eV, barrier 4.34 ± 0.03 eV

* * *

N=CC(=[CH2:1])[C@H:2]1C[C@@H](O)[CH2:3][S:4]1>>N=C/C([CH3:1])=[CH:2]/CC(O)[CH:3]=[S:4]
broken C2–S4, C3–H5; formed C1–H5
ΔE = +0.82 ± 0.03 eV, barrier 2.06 ± 0.03 eV

C=C(C=N)[C@H]1C[C@@H:1]([OH:2])[CH2:3]S1>>C=C(C=N)C(C[CH:1]=[O:2])S[CH3:3]
broken C1–C3, O2–H4; formed C3–H4
ΔE = +0.59 ± 0.03 eV, barrier 4.02 ± 0.03 eV